Computed reactions and barriers (gas phase, no zero-point energy; products apart; closed-shell steps only; from a machine-learned potential)

reactant: CCCC(=[NH:1])[P:2](C)[CH2:3][OH:4]
product: CCC/C([NH2:1])=[P:2]/C.[CH2:3]=[O:4]
bonds: broken P2–C3, O4–H5; formed N1–H5
barrier: 40.0 ± 0.6 kcal/mol
reaction energy: 20.4 ± 0.6 kcal/mol

reactant: CCCC(=N)[P:1](C)[CH2:2][OH:3]
product: CCCC(=N)[PH:1]C.[CH2:2]=[O:3]
bonds: broken P1–C2, O3–H4; formed P1–H4
barrier: 57.4 ± 0.6 kcal/mol
reaction energy: 23.6 ± 0.6 kcal/mol

reactant: CC[CH2:1][C:2](P(C)CO)=[NH:3]
product: CC[CH3:1].CP(CO)[C:2]#[N:3]
bonds: broken C1–C2, N3–H4; formed C1–H4
barrier: 102.1 ± 0.6 kcal/mol
reaction energy: 6.0 ± 0.6 kcal/mol

reactant: CN(CC(N)[CH3:1])[CH2:2][Cl:3]
product: CN1CC(N)[CH2:1][CH2:2]1.[ClH:3]
bonds: broken C1–H4, C2–Cl3; formed C1–C2, Cl3–H4
barrier: 61.4 ± 0.6 kcal/mol
reaction energy: 7.7 ± 0.6 kcal/mol

reactant: CN(CCl)[CH2:3][CH:1](C)[NH2:2]
product: CN(CCl)/[CH:3]=[CH:1]\C.[NH3:2]
bonds: broken C1–N2, C3–H4; formed N2–H4
barrier: 77.5 ± 0.6 kcal/mol
reaction energy: 16.6 ± 0.6 kcal/mol

reactant: CN(CCl)C[CH:2]([CH3:1])[NH2:3]
product: CN(CCl)C[CH:2]=[NH:3].[CH4:1]
bonds: broken C1–C2, N3–H4; formed C1–H4
barrier: 86.7 ± 2.1 kcal/mol
reaction energy: 18.4 ± 0.6 kcal/mol

reactant: CN(CCl)[CH2:3][CH:1](C)[NH2:2]
product: CN(CCl)[CH3:3].C[CH:1]=[NH:2]
bonds: broken C1–C3, N2–H4; formed C3–H4
barrier: 100.5 ± 0.6 kcal/mol
reaction energy: 19.9 ± 0.6 kcal/mol

reactant: N#C/C(C#C[NH2:1])=[C:2]1/C=NO1
product: N#CC(=C=C=[NH:1])[CH:2]1C=NO1
bonds: broken N1–H3; formed C2–H3
barrier: 70.9 ± 0.8 kcal/mol
reaction energy: 5.5 ± 0.7 kcal/mol